Calculated reactions (electronic energies, gas phase; closed-shell steps only)

**COc1ccc(N2CCCO2)cc1**
* COC1=CC/C(=N/CCC=O)C=C1, Ea = 60.7 ± 2.3 kcal/mol
* C=O.c1ccc(N2CCCO2)cc1, Ea = 109.7 ± 0.9 kcal/mol  (loss of formaldehyde)


**C[C@H](Br)[Si@H](C)CO**
* CC[Si](C)(Br)CO, Ea = 47.8 ± 0.5 kcal/mol
* C[C@@H](CO)[Si@@H](C)Br, Ea = 52.1 ± 0.5 kcal/mol
* Br.C=C[SiH](C)CO, Ea = 52.7 ± 0.5 kcal/mol  (loss of hydrogen bromide)
* CC(C)[SiH](Br)CO, Ea = 53.6 ± 0.5 kcal/mol
* Br.C/C=[Si](\C)CO, Ea = 69.6 ± 2.6 kcal/mol  (loss of hydrogen bromide)
* C=[Si](C)C(C)Br.O, Ea = 73.6 ± 0.5 kcal/mol  (loss of water)